Substituent effects on [R]c1cc(=O)[nH]c(=O)[nH]1 (retro-[4+2] cycloaddition), computed (electronic energies, gas phase; products apart; closed-shell steps only; lowest routes found; machine-learned potential, ±0.8 kcal/mol)

R = amino: Nc1cc(=O)[nH]c(=O)[nH]1 → N=C(N)C=C=O.N=C=O

| R | barrier (kcal/mol) | reaction energy (kcal/mol) |
|---|---|---|
| fluoro | 58 | 48 |
| nitro | 61 | 51 |
| bromo | 61 | 50 |
| chloro | 61 | 51 |
| acetoxy | 62 | 51 |
| trifluoromethoxy | 63 | 50 |
| hydroxy | 63 | 50 |
| amino | 63 | 54 |
| mercapto | 64 | 55 |
| cyanomethyl | 65 | 57 |
| cyano | 65 | 56 |
| acetamido | 65 | 58 |
| fluoromethyl | 65 | 57 |
| difluoromethyl | 66 | 56 |
| propargyl | 66 | 59 |
| trifluoromethyl | 66 | 55 |
| chloromethyl | 66 | 58 |
| methoxy | 66 | 51 |
| methylthio | 66 | 55 |
| H | 67 | 58 |
| oxiranyl | 67 | 58 |
| methoxymethyl | 67 | 59 |
| ethynyl | 67 | 57 |
| 4-(trifluoromethyl)phenyl | 67 | 59 |
| 2-thienyl | 67 | 58 |
| cyclopropyl | 67 | 58 |
| aminomethyl | 67 | 59 |
| phenyl | 67 | 59 |
| methyl | 68 | 59 |
| ethyl | 68 | 59 |
| methoxycarbonyl | 68 | 58 |
| 2-furyl | 68 | 59 |
| cyclobutyl | 68 | 59 |
| isopropyl | 68 | 59 |
| carboxymethyl | 68 | 60 |
| vinyl | 68 | 60 |
| formyl | 69 | 58 |
| silyl | 69 | 61 |
| dimethylphosphino | 69 | 60 |
| 2-oxopropyl | 69 | 59 |
| carbamoyl | 69 | 52 |
| trimethylsilyl | 70 | 62 |
| tert-butyl | 70 | 60 |
| 4-fluorophenyl | 70 | 59 |
| acetyl | 70 | 57 |
| 2-hydroxyethyl | 70 | 62 |
| phenoxy | 71 | 53 |